Computed reactions, easiest found (gas phase, electronic energies; relative to separate molecules; from a machine-learned potential, ±0.8 kcal/mol)

Reactions of CC1=CNO1.CC1C2=CP21
- C[C@@H]1P=C[C@@H]1CC1=CNO1: activation energy 33.3 kcal/mol, reaction energy -60.2 kcal/mol


Reactions of CS/C=C(\N)Cl.N#CC1(F)CN1
- CS[C@@H](C(=N)Cl)C(=N)[C@]1(F)CN1: activation energy 27.6 kcal/mol, reaction energy -14.9 kcal/mol
- CSC[C@@](N)(Cl)N1C[C@]1(F)C#N: activation energy 36.4 kcal/mol, reaction energy -15.9 kcal/mol
- CS[C@@H](/N=C/[C@@]1(F)CN1)C(=N)Cl: activation energy 44.7 kcal/mol, reaction energy -8.9 kcal/mol